Computed reactant, transition state and product (electronic energies, gas phase; machine-learned potential, ±0.8 kcal/mol)

C=NCC1=CCC(C)SCO1 → C[C@@H]1C[C@H]2CN3C[C@@]23OCS1

24
reactant, positions in Å
C 2.22 -0.69 3.34
N 1.71 0.24 2.66
C 2.15 0.36 1.28
C 1.00 0.43 0.31
C -0.29 0.45 0.66
C -1.52 0.39 -0.21
C -1.46 -0.62 -1.34
C -2.84 -0.95 -1.88
S -0.45 -0.04 -2.76
C 0.70 1.05 -1.94
O 1.52 0.45 -0.96
H 1.94 -0.81 4.38
H 2.95 -1.40 2.93
H 2.72 1.28 1.19
H 2.80 -0.47 0.98
H -0.45 0.48 1.73
H -2.35 0.09 0.44
H -1.80 1.37 -0.60
H -0.99 -1.53 -0.97
H -3.35 -0.04 -2.20
H -3.44 -1.44 -1.11
H -2.78 -1.61 -2.74
H 0.19 1.91 -1.50
H 1.37 1.40 -2.73

24
transition state, 50 kcal/mol above the reactant
C 0.74 -0.15 2.43
N 1.92 0.50 2.33
C 2.45 0.06 1.06
C 1.31 0.55 0.24
C 0.02 0.61 0.87
C -1.23 0.17 0.11
C -1.01 -0.70 -1.12
C -2.25 -1.49 -1.49
S -0.55 0.29 -2.58
C 0.54 1.46 -1.79
O 1.57 0.81 -1.04
H 0.10 0.13 3.26
H 0.68 -1.22 2.18
H 3.39 0.56 0.80
H 2.58 -1.03 0.95
H -0.19 1.47 1.49
H -1.82 -0.42 0.82
H -1.86 1.02 -0.16
H -0.18 -1.39 -0.93
H -3.10 -0.82 -1.64
H -2.49 -2.19 -0.69
H -2.10 -2.06 -2.41
H -0.00 2.13 -1.12
H 1.03 2.03 -2.58

24
product, 21 kcal/mol relative to the reactant
C 0.59 0.28 2.31
N 1.95 0.57 1.72
C 2.09 -0.49 0.69
C 1.26 0.68 0.39
C -0.12 0.66 0.99
C -1.21 -0.15 0.29
C -0.76 -0.78 -1.03
C -1.87 -1.60 -1.66
S -0.20 0.40 -2.32
C 0.50 1.82 -1.44
O 1.61 1.57 -0.60
H 0.38 0.93 3.15
H 0.49 -0.76 2.61
H 3.07 -0.48 0.22
H 1.67 -1.47 0.90
H -0.44 1.70 1.11
H -1.54 -0.97 0.93
H -2.09 0.47 0.10
H 0.09 -1.42 -0.83
H -2.75 -0.99 -1.84
H -2.15 -2.42 -1.00
H -1.55 -2.03 -2.61
H -0.29 2.32 -0.88
H 0.84 2.49 -2.23

Changing bonds at start, saddle and product (Å; atoms numbered as listed): C1-C5 3.84, 1.88, 1.55; N2-C4 2.46, 2.18, 1.50


C[C@]1(N)CNS[C@H]1F → C[C@](N)(C=N)[C@H](F)S

17
reactant, positions in Å
C -1.57 0.39 0.61
C -0.23 -0.20 0.20
N -0.18 -1.59 0.63
C 0.93 0.60 0.85
N 1.88 1.10 -0.16
S 0.94 1.45 -1.54
C -0.06 -0.02 -1.34
F 0.59 -1.13 -1.87
H -1.67 1.41 0.24
H -1.65 0.40 1.69
H -2.39 -0.21 0.21
H -0.96 -2.10 0.24
H 0.65 -2.03 0.28
H 0.53 1.47 1.37
H 1.46 -0.02 1.57
H 2.54 0.38 -0.41
H -1.01 0.08 -1.86

17
transition state, 65 kcal/mol above the reactant
C -1.49 0.43 0.69
C -0.18 -0.13 0.17
N -0.15 -1.56 0.45
C 0.99 0.53 0.91
N 2.33 0.31 0.44
S 0.26 1.80 -1.83
C -0.11 0.13 -1.37
F 0.81 -0.76 -1.94
H -1.59 1.49 0.45
H -1.53 0.31 1.77
H -2.34 -0.10 0.26
H -0.93 -2.03 0.00
H 0.70 -1.98 0.10
H 0.83 1.61 0.94
H 0.94 0.20 1.95
H 2.31 -0.17 -0.46
H -1.08 -0.12 -1.81

17
product, 5 kcal/mol relative to the reactant
C -1.41 0.40 0.81
C -0.17 -0.27 0.24
N -0.29 -1.70 0.47
C 1.05 0.16 1.05
N 2.23 0.43 0.66
S 0.11 1.78 -1.72
C -0.05 0.05 -1.26
F 1.00 -0.70 -1.79
H -1.34 1.49 0.77
H -1.53 0.09 1.85
H -2.29 0.10 0.25
H -1.17 -2.05 0.12
H 0.45 -2.20 -0.01
H 0.97 2.13 -0.76
H 0.85 0.20 2.12
H 2.32 0.33 -0.35
H -0.96 -0.29 -1.76

Bond lengths, start to saddle to product (Å; atoms in order): C4-H14 1.09, 1.10, 2.67; N5-S6 1.71, 3.41, 3.46; S6-H14 2.94, 2.83, 1.34